Computed activation energies (gas phase, electronic energies; relative to separate molecules; closed-shell steps only; from a machine-learned potential)

# CC(C)C(N)(O)CO
→ CC(C)C(=O)CO.N: activation energy 40.6 ± 0.6 kcal/mol
→ CC(C)C(=N)CO.O: activation energy 55.3 ± 0.6 kcal/mol
→ CC(C)CC(N)=O.O: activation energy 77.7 ± 0.6 kcal/mol
→ CCC.NC(=O)CO: activation energy 79.5 ± 0.6 kcal/mol
→ CC(C)C(N)=O.CO: activation energy 83.5 ± 0.6 kcal/mol

* * *

# CC1=COC1(C)CP
→ C/C(C=O)=C(/C)CP: activation energy 28.3 ± 0.6 kcal/mol
→ C/C(C=O)=C(\C)CP: activation energy 29.8 ± 0.6 kcal/mol
→ C#CC.CC(=O)CP: activation energy 73.3 ± 0.6 kcal/mol

* * *

# C=CCC1=C(O)CN1
→ C[C@H]1C[C@]12NCC2=O: activation energy 29.4 ± 0.6 kcal/mol
→ C=CCC(=N)C(=C)O: activation energy 31.6 ± 0.6 kcal/mol
→ C=CC[C@]12NC[C@H]1O2: activation energy 61.1 ± 0.6 kcal/mol
→ OC12CCCC1=NC2: activation energy 65.9 ± 0.6 kcal/mol
→ C1COC2=C(C1)NC2: activation energy 70.2 ± 0.7 kcal/mol

* * *

# Cl[C@]12C[C@H]1C=N2.[O-]C=C=C=C=[SH+]
→ [O-]C=C=C=C(S)[N+]1=C[C@@H]2C[C@@]21Cl: activation energy 1.6 ± 0.9 kcal/mol
→ O=CC#C[C@]1(S)N2C=CC[C@@]21Cl: activation energy 13.1 ± 0.9 kcal/mol

* * *

# CN1C(=O)[C@]2(C)C[C@]12ON
→ C=C1C(=O)N(C)C1(C)ON: activation energy 71.4 ± 2.1 kcal/mol

* * *

# N/C(CS)=N\CS
→ N/C(CS)=[NH+]\C[S-]: activation energy 32.7 ± 0.5 kcal/mol
→ C=NC(=N)CS.S: activation energy 34.0 ± 0.5 kcal/mol
→ N/C(=C\S)NCS: activation energy 59.7 ± 0.5 kcal/mol

* * *

# O/N=C/C1=C(Cl)[SiH2]NCC1
→ N#CC1=C(Cl)[SiH2]NCC1.O: activation energy 63.7 ± 0.7 kcal/mol
→ O[N-]/C=C1\CC[NH+]=[SiH]C1Cl: activation energy 69.4 ± 2.1 kcal/mol
→ C=N[SiH2]C(Cl)C(=C)/C=N/O: activation energy 82.8 ± 0.7 kcal/mol
→ O=N/C=C1\CCN[SiH2]C1Cl: activation energy 95.2 ± 0.7 kcal/mol
→ Cl.O/N=C/C1=C=[SiH]NCC1: activation energy 97.5 ± 0.7 kcal/mol
→ C=N[SiH2]/C(Cl)=C(C)/C=N/O: activation energy 112.3 ± 0.7 kcal/mol

* * *

# CN[C@](C)(F)[C@@](C)(N)C(=O)F
→ C/N=C(/C)C(C)(N)C(=O)F.F: activation energy 48.3 ± 0.8 kcal/mol
→ CN1[C@@](O)(F)[C@](C)(N)[C@@]1(C)F: activation energy 51.6 ± 0.8 kcal/mol
→ C/C(N)=C(/O)F.C=C(F)NC: activation energy 68.5 ± 0.8 kcal/mol
→ C.C/N=C(\F)C(C)(N)C(=O)F: activation energy 106.2 ± 0.8 kcal/mol

* * *

# CC(=O)CCl.[CH2-][S+](C)C
→ C/C([O-])=C\Cl.C[S+](C)C: activation energy 13.4 ± 0.7 kcal/mol
→ C.[CH2-][S+](C)CC(=O)CCl: activation energy 90.4 ± 0.7 kcal/mol

* * *

# COC(C)/C(N)=N\P
→ COC(C)C(=N)NP: activation energy 43.3 ± 0.6 kcal/mol

* * *

# C#CN(C)C(O)CC
→ C=C=NC.CCC=O: activation energy 35.3 ± 0.6 kcal/mol
→ C#CNC.CCC=O: activation energy 47.6 ± 0.6 kcal/mol
→ C/C=C\O.C=C=NC: activation energy 52.9 ± 0.6 kcal/mol
→ C/C=C/O.C=C=NC: activation energy 54.1 ± 0.6 kcal/mol
→ C#CN(C)C=O.CC: activation energy 86.0 ± 0.6 kcal/mol

* * *

# CCBC(C)OC(=O)COC
→ C=C[BH-](CC)OC(=[OH+])COC: activation energy 50.3 ± 0.8 kcal/mol
→ CCBC(C)=O.COC[C]O: activation energy 97.0 ± 0.8 kcal/mol